Computed reactions and their energies (gas phase, no zero-point energy; relative to separate molecules; products apart, ions in contact; from a machine-learned potential, ±0.7 kcal/mol)

Start: CC[C@]1(C)C(=O)O[C@@]1(N)Br
→ CCC(C)(C(N)=O)C(=O)Br: energy change -17.5 kcal/mol
→ CCC1(C)C(=[NH2+])OC1=O.[Br-]: energy change 4.4 kcal/mol  (dissociation)
→ CCC(C)=C=O.NC(=O)Br: energy change 13.4 kcal/mol  (retro-[2+2] cycloaddition)

---

Start: C/N=C(/O)NBr.C=CC1CC1=S
→ C[C@H]([C@@H]1CC1=S)N(C)/C(O)=N\Br: energy change -25.3 kcal/mol  (addition)
→ C/N=C(/O)N(Br)CCC1CC1=S: energy change -18.2 kcal/mol  (addition)